Lowest calculated barriers found (electronic energies, gas phase; products apart)

**CC#CC(=O)Br**

| product | barrier (kcal/mol) | reaction energy (kcal/mol) |
|---|---|---|
| CC(Br)=C=C=O | 36.5 ± 0.4 | 4.5 ± 0.4 |
| CC1=C(Br)C1=O | 38.3 ± 0.4 | 13.1 ± 0.4 |
| Br.C=C=C=C=O | 44.8 ± 0.5 | 31.5 ± 0.5 |
| C=C=C=C(O)Br | 68.4 ± 0.4 | 26.7 ± 0.4 |

**COC(N)(O)/C(N)=C\N**

| product | barrier (kcal/mol) | reaction energy (kcal/mol) |
|---|---|---|
| COC(=N)/C(N)=C\N.O | 44.9 ± 0.6 | 4.3 ± 0.6 |

**CC1NC=NN=CS1**

| product | barrier (kcal/mol) | reaction energy (kcal/mol) |
|---|---|---|
| C/C=N/C=N\N=C/S | 34.5 ± 0.6 | 6.0 ± 0.6 |
| CC1N=CN=NCS1 | 51.5 ± 0.6 | 11.7 ± 0.6 |
| CC1N[C]NN=CS1 | 69.0 ± 0.6 | 21.2 ± 0.6 |
| C=NC(C)/[S+]=C/N=[N-] | 72.3 ± 0.8 | 17.8 ± 0.6 |

**CC1(C)CCC1(O)O**

| product | barrier (kcal/mol) | reaction energy (kcal/mol) |
|---|---|---|
| CC1(C)CCC1=O.O | 45.2 ± 0.3 | 7.4 ± 0.3 |
| CCC(C)(C)C(=O)O | 65.5 ± 0.3 | -27.0 ± 0.3 |
| CC(C)CCC(=O)O | 66.8 ± 0.3 | -26.1 ± 0.3 |
| CC1(C)CC=C1O.O | 71.5 ± 0.3 | 22.0 ± 0.3 |
| C=C(C)C(O)(O)CC | 96.3 ± 0.4 | -1.9 ± 0.3 |